Calculated start, saddle point and product (gas phase, no zero-point energy; ±0.4 kcal/mol)

F.[C-]#CC=O → [O-]C=C=CF (addition)

Reactant (Å):
C 1.35 1.15 -0.34
O 1.81 1.59 -1.38
C 0.28 0.23 -0.19
C -0.64 -0.55 0.10
H 1.80 1.48 0.62
H -1.83 -1.55 0.46
F -2.58 -2.18 0.71

Transition state (Å), 21.8 kcal/mol above it:
C 1.19 0.90 -0.30
O 1.57 1.44 -1.33
C 0.29 -0.18 -0.19
C -0.60 -0.97 0.10
H 1.59 1.25 0.67
H -1.23 -1.80 0.28
F -2.59 -0.44 0.74

Product (Å), at +7.6 kcal/mol:
C 1.04 0.79 -0.24
O 1.33 1.43 -1.27
C 0.36 -0.43 -0.11
C -0.83 -0.86 0.18
H 1.46 1.15 0.73
H -1.18 -1.87 0.30
F -1.97 -0.02 0.39

Changing bonds at start, saddle and product (Å; atoms numbered as listed): H6-F7 1.01, 1.98, 2.02; C4-H6 1.60, 1.06, 1.08; C4-F7 2.61, 2.15, 1.43